Loss of hydrogen: 6 computed examples (gas phase, no zero-point energy; products apart; closed-shell steps only; from a machine-learned potential, ±0.5 kcal/mol)

barrier, reaction energy in kcal/mol
- OC[C@H](CCl)[C@H](O)[SiH3] → O[C@@H]1[SiH2]OC[C@@H]1CCl.[H][H]: 40.7, -8.5
- C[BH2-]CC=[NH2+] → CBC[C]N.[H][H]: 49.4, 45.3
- CCC(=C=N)OC → C/C=C(\C#N)OC.[H][H]: 62.2, 3.5
- OC[C@H](CCl)[C@H](O)[SiH3] → OC[C@H](CCl)[C@@H]1O[SiH2]1.[H][H]: 63.9, 22.0
- CC(C)[SiH2]O → CC(C)[SiH]=O.[H][H]: 65.2, 46.3
- CC(C)[C@H](S)[C@@H](C)N → CC(C)C(=S)C(C)N.[H][H]: 76.8, 29.3